Isomers by computed energy, kcal/mol (gas phase, no zero-point energy; best shapes found; ±0.6 kcal/mol)

isomer,energy
CSC(O)CCOC=O,0
CCOC(OC=O)SC,8
CS[C@H]1OCC[C@H](O)O1,9
CSC(O)OCCC=O,18
COCCC(O)OC=S,18
C=C[C@H](O)O[C@H](O)SC,21
C[S+]1[CH-]OCCC(O)O1,64

isomer,energy
C=C/C=C(\C)c1ccc(F)cc1,0
C=CCC(=C)c1ccc(F)cc1,6
C=C(c1ccc(F)cc1)C1CC1,11